[1,4] shift of a group, calculated (electronic energies, gas phase; ±0.6 kcal/mol)

(reaction energy; kcal/mol)
NC1=C(C(Cl)=C=O)S1>>[NH2+]=C1C(=O)C(Cl)=C1[S-]  -42.4
C=C(CN)N(CC)OS>>CC/[N+]([O-])=C(\CN)CS  -24.9
NCON1COCC1=O>>NCOC1=[N+]([O-])COC1  16.7
C#CN1CC1Br>>Br/C=[C-]\[N+]1=CC1  37.9